[4+2] cycloaddition, calculated (gas phase, electronic energies; relative to separate molecules; machine-learned potential, ±0.04 eV)

(barrier; eV)
C=P.CSC(=O)CCc1ccccc1 | CSC(=O)CCC1=C[C@H]2C=C[C@@H]1CP2 | 0.85
C=C(C)CC(=O)SC.C=C/C=C/OC | CO[C@H]1C=CCC[C@@]1(C)CC(=O)SC | 1.10
C/C=N\C(=O)Br.CC1=CP1F | C[C@H]1N=C(Br)O[C@@]2(C)[C@@H]1P2F | 1.14
C=CC(=C)OC.CSC(=O)CF | COC1=CCOC(CF)(SC)C1 | 1.24
C=C/C=C\OC.CSC(=O)CBr | CO[C@H]1C=CC[C@](CBr)(SC)O1 | 1.29
CSC(=O)Cc1cccs1.c1ccoc1 | CSC(=O)CC1=C[C@H]2[C@@H](S1)[C@@H]1C=C[C@H]2O1 | 1.41
C=CCC(=O)SC.Oc1ccccc1 | CSC(=O)C[C@H]1C[C@@H]2C=C[C@H]1C(O)=C2 | 1.48
C#N.CSC(=O)Cc1ccncc1 | CSC(=O)CC1=C[C@@H]2N=C[C@H]1C=N2 | 1.63
C=CC(=C)OC.CSC(=O)CC(=O)O | COC1=CCC(CC(=O)O)(SC)OC1 | 1.76
C#N.CSC(=O)Cc1ccccc1 | CSC(=O)CC1=C[C@H]2C=C[C@@H]1N=C2 | 1.94